Calculated reactions, lowest barriers found (gas phase, no zero-point energy; from a machine-learned potential, ±0.8 kcal/mol)

product, barrier, reaction energy (kcal/mol)

From CO/C(N)=C1\O[SiH2]ONC1=S
COC(=N)C1=C(S)NO[SiH2]O1	37	+7
C[OH+]C(=N)C1=C([S-])NO[SiH2]O1	57	+45